Calculated reaction energies (gas phase, electronic energies; products apart; closed-shell steps only; from a machine-learned potential, ±0.6 kcal/mol)

reaction, reaction energy (kcal/mol)
C=CCC(C)C[SiH2]C -> C/C=C\[SiH2]C.C=CC | 22.2
C=CCC(C)C[SiH2]C -> C=CC.C=CC[SiH2]C | 22.2
C=CCC(C)C[SiH2]C -> C[C@@H]1C[C@H](C)[Si@H](C)C1 | -23.9
C=CCC(C)C[SiH2]C -> C[C@@H]1C[C@@H](C)[Si@H](C)C1 | -23.4
C=CCC(C)C[SiH2]C -> C=CCC(=C)C.C[SiH3] | 28.4
C=CCC(C)C[SiH2]C -> C.C=CCC(C)C=[SiH2] | 48.3